[1,5] hydrogen shift, calculated barrier and reaction energy (gas phase, electronic energies; closed-shell steps only)

barrier, reaction energy in kcal/mol
CCC#C/C(Br)=N\C>>CC=C=C=C(Br)NC  81.2 ± 0.6  11.2 ± 0.6
C/N=N\C(F)SN>>CN[N-]C(F)[S+]=N  39.7 ± 0.5  26.1 ± 0.5
C=C=CON=C=C/C=N\C>>C=C=CO/N=C/C=C\N=C  22.1 ± 0.7  -19.9 ± 0.7
CCC1=CCC(C)=C1>>CCC1=CC(C)=CC1  32.1 ± 0.3  -0.2 ± 0.3
C=C(CN)/C(=N\N)OC>>CO/C(N=N)=C(/C)CN  34.2 ± 0.6  9.6 ± 0.6
CC1=C2PCC=CC2=CC1>>CC1=C2PC=CC=C2CC1  93.8 ± 0.7  0.0 ± 0.7